Calculated relative energies of isomers, kcal/mol (gas phase, no zero-point energy; best shapes found)

CC(=O)N(C)COS  0
CC(=O)N(C)OCS  21 ± 1
C=C(O)N(C)OCS  41 ± 1

CCC1=CCC(=S)C1N=O  0
O=N/C=C1\CC[C@@]2(S)C[C@@H]12  4 ± 1
C=C1[C@@H]2C[C@@](S)(C2)[C@H]1N=O  15 ± 1
O=[N+]=CC1=CCC([S-])CC1  20 ± 2
O=N[C@H]1C2=CC[C@@]1(S)CC2  45 ± 1

C=C(C)C(C=N)NC=S  0
C=C(C)C1C=NSCN1  10 ± 1
C=NC(/C=N\S)C(=C)C  28 ± 1
C=NC(CN=S)C(=C)C  44 ± 2

C/C(=C/BO)C(=S)Cl  0
C[C@@H]1C(=S)[C@H]1OBCl  9 ± 1
C[C@H](C(=S)Cl)[C@H]1BO1  30 ± 1
CC1=C(Cl)[SH+][BH-]2OC21  32 ± 1

C[C@H]1OCN2C(=N)[C@]12C  0
C[C@H]1OCN=C2N[C@@]21C  18 ± 1
C[C@H]1OCN=C2N[C@]21C  19 ± 1
CC1=C2NN2COC1C  36 ± 1

CC/C(C)=C\C(=O)O  0
CC/C(C)=C/C(=O)O  0
CCC(C)(O)C=C=O  25 ± 1
CCC1(C)C=C(O)O1  38 ± 1